Isomers by computed energy, kcal/mol (gas phase, no zero-point energy; best shapes found; ±0.7 kcal/mol)

CCC(=O)C(C)CN < CC/C(O)=C(\C)CN < CC[C@@H](O)[C@]1(C)CN1
0, 8, 24

---

C=CCC([O-])C(=O)Cc1cccs1 < [CH2-]/C=C\C(O)C(=O)Cc1cccs1 < C=[C-]CC(O)C(=O)Cc1cccs1
0, 8, 23